Calculated reactions (gas phase, electronic energies; ±0.5 kcal/mol)

From CN1[C@H](S)[C@]1(C)N

| product | barrier (kcal/mol) |
|---|---|
| C[NH+]1C([S-])C1(C)N | 27.6 |
| C/N=C/C(C)=N.S | 29.8 |
| C/N=C\C(C)(N)S | 35.7 |
| C[C-]([NH3+])N(C)C=S | 43.3 |
| CNC(S)C(C)=N | 55.0 |
| C=C(N)C(S)NC | 71.8 |